Calculated reaction energies (gas phase, electronic energies; products apart; closed-shell steps only; ±2 kJ/mol)

reaction, reaction energy (kJ/mol)
BrC1(N2CO2)C=CCN1>>Br/N=C1\C=CCN1.C=O,-86
BrC1(N2CO2)C=CCN1>>BrCO/N=C1\C=CCN1,-97
BrC1(N2CO2)C=CCN1>>BrC1=NCC=C1.C1NO1,61
C=CC(F)/C=C/O>>C[C@H]1[C@H](F)[C@H]1C=O,-10
C=CC(F)/C=C/O>>C[C@H]1[C@H](F)[C@@H]1C=O,-8
C=CC(F)/C=C/O>>C[C@H]1[C@@H](F)[C@@H]1C=O,-13
C=CC(F)/C=C/O>>C=C[C@H]1[C@H](O)[C@H]1F,56
C=CC(F)/C=C/O>>C=CC(F)CC=O,-32
C=CC(F)/C=C/O>>C=C=C/C=C/O.F,85
C=CC(F)/C=C/O>>O[C@H]1C=C[C@@H](F)C1,-73
C=CC(F)/C=C/O>>C=CC=C=CO.F,99
C=CC(F)/C=C/O>>C=C[C@]1(F)C[C@H]1O,50
C=CC(F)/C=C/O>>O/C=C/C1(F)CC1,25
COC(=O)/C(C)=C(/C)ON>>CO.Cc1o[nH]c(=O)c1C,-12
N#CC[C@H]1C(=O)NC(=O)[C@@H]1C=O>>N#CC[C@H]1C(=O)N=C(O)[C@@H]1C=O,71
N#CC[C@H]1C(=O)NC(=O)[C@@H]1C=O>>N#CCC(/C=C\O)C(=O)N=C=O,112
N#CC[C@H]1C(=O)NC(=O)[C@@H]1C=O>>N#CCC(C(N)=O)C(=C=O)C=O,84
N#CC[C@H]1C(=O)NC(=O)[C@@H]1C=O>>N#CCC(C(=N)O)C(=C=O)C=O,170
N#CC[C@H]1C(=O)NC(=O)[C@@H]1C=O>>N#CCCC(C=O)C(=O)N=C=O,83